Calculated reactions, lowest barriers found (electronic energies, gas phase; relative to separate molecules; products apart, ions in contact; closed-shell steps only; machine-learned potential)

reaction, barrier, reaction energy (kJ/mol)
N/C=N/CN.N=CC(=O)ON>>N=CC(=O)NC/N=C/N.NO,134 ± 3,-30 ± 3
N/C=N/CN.N=CC(=O)ON>>N=CC(O)(NC/N=C/N)ON,139 ± 3,-6 ± 3
N/C=N/CN.N=CC(=O)ON>>N=CC(O)(N/C=N/CN)ON,179 ± 3,-14 ± 3
N/C=N/CN.N=CC(=O)ON>>N/C=C(\[O-])ON.NC#[N+]CN,213 ± 9,183 ± 9
COC(S)/C(C)=C\C#N>>C/C(C=S)=C/C#N.CO,160 ± 3,58 ± 3
COC(S)/C(C)=C\C#N>>CO[C@H]1S[C@]1(C)C=C=N,205 ± 3,96 ± 3
COC(S)/C(C)=C\C#N>>C/C(=C\S)CC#N.C=O,220 ± 3,52 ± 3
COC(S)/C(C)=C\C#N>>CO[C@H]1S[C@@]1(C)CC#N,240 ± 3,-14 ± 3
COC(S)/C(C)=C\C#N>>CO/C(S)=C(\C)C=C=N,290 ± 3,97 ± 3
CC1(C=O)CC[SiH2]B1O>>CC1=COB(O)[SiH2]CC1,66 ± 3,-116 ± 3
CC1(C=O)CC[SiH2]B1O>>CC1=CO[SiH](BO)CC1,172 ± 3,-80 ± 3
CC1(C=O)CC[SiH2]B1O>>C/C(C=O)=C/C[SiH2]BO,204 ± 3,81 ± 3
CC1(C=O)CC[SiH2]B1O>>C=C1CC[SiH2]B1O.C=O,299 ± 3,132 ± 3
C=CC(=C)C(O)=C1CC1>>C=CC1=C(O)C(=C)CC1,165 ± 9,-169 ± 2
C=CC(=C)C(O)=C1CC1>>C=C/C(C)=C(/O)C1=CC1,315 ± 2,39 ± 2
C=C(C)/C=C/Br.FCC1C[SiH2]1>>CC(C)=C[C@H](Br)[Si@@H]1C[C@@H]1CF,109 ± 3,-127 ± 3
C=C(C)/C=C/Br.FCC1C[SiH2]1>>C/C(=C/CBr)C[Si@H]1C[C@H]1CF,146 ± 3,-131 ± 3
C=C(C)/C=C/Br.FCC1C[SiH2]1>>C/C(=C/CBr)C[C@H](F)[C@@H]1C[SiH2]1,237 ± 9,-107 ± 3
COCN1C[C@]12C[C@H]2C>>C=N[C@]1(C)C[C@H]1C.C=O,258 ± 3,-49 ± 3
COCN1C[C@]12C[C@H]2C>>C=CC1(C)CN1COC,294 ± 9,-57 ± 3
COCN1C[C@]12C[C@H]2C>>COCC(C)CC1=NC1,345 ± 9,-60 ± 3
COCN1C[C@]12C[C@H]2C>>COCNCC1=C(C)C1,359 ± 3,15 ± 3
C/C=C(/C)N=N.C=C(N)N(C)O>>C=C(N)N(C)O.CCC(C)=[N+]=[N-],183 ± 4,-1 ± 4
C=C=N/C=C(/C)O>>Cc1cnc(C)o1,130 ± 2,-160 ± 2
C=C=N/C=C(/C)O>>C=C/N=C\C(C)=O,140 ± 2,-22 ± 2